[1,5] shift of a group, calculated (electronic energies, gas phase; closed-shell steps only; from a machine-learned potential)

(barrier, reaction energy; kcal/mol)
C=C/C=C(/C)CCN>>C=C(C)/C=C\CCN  68.5 ± 0.6  +1.7 ± 0.6
C=C/N=C1/C([SiH3])CN1C>>CN1CCC=N/C1=C/[SiH3]  49.4 ± 0.6  -15.4 ± 0.6
ClC(Cl)c1ccco1>>Cl/C=C1/C=CC(Cl)O1  51.2 ± 0.6  +7.8 ± 0.6
C[C@@]12CS[C@]1(N)C[C@H](NO)O2>>CC12C[NH+](O)C(CC1(N)[S-])O2  57.6 ± 0.8  +18.1 ± 0.8
ClC(Cl)c1ccco1>>Cl/C=C1\C=CC(Cl)O1  49.2 ± 0.6  +8.2 ± 0.6
CC1=CC2COC2=C1F>>CC1=C(F)C(=O)[C@@H]2C[C@H]12  31.0 ± 0.6  -39.7 ± 0.6
N#Cc1ccc(C(Cl)Cl)cc1>>N#CC1(Cl)C=CC(=CCl)C=C1  69.9 ± 2.1  +29.8 ± 0.8
CS/C(C#N)=C(\C)OCl>>CSC(=C=NCl)C(C)=O  10.6 ± 2.1  -5.7 ± 0.6
NC1(Br)C=CC=CO1>>NC1C=CC=C(Br)O1  73.6 ± 0.6  +4.7 ± 0.6
OC1=CC2C=CC(=N1)S2>>OC1=NC2(C=C2)SC=C1  36.2 ± 0.6  -15.6 ± 0.6